Computed reactions and barriers (gas phase, electronic energies; products apart)

reactant: C=C(Cl)OC#[C:1]/N=C(/Cl)N=[O:2]
product: C=C(Cl)O[C][c:1]1nc(Cl)n[o:2]1
bonds: formed C1-O2
barrier: 15 ± 2 kcal/mol
reaction energy: -27 ± 2 kcal/mol

reactant: N[CH:4]=C=[CH:3][PH:2]C=[CH2:1]
product: N[CH:4](C#[CH:3])[CH2:1]C=[PH:2]
bonds: broken P2-C3; formed C1-C4
barrier: 27 ± 1 kcal/mol
reaction energy: 5 ± 1 kcal/mol

reactant: NC=[C:2]=CPC=[CH2:1]
product: N/C=[C:2]1\C=[PH]=C[CH2:1]1
bonds: formed C1-C2
barrier: 31 ± 1 kcal/mol
reaction energy: 11 ± 2 kcal/mol

reactant: C=C[PH:1]C=[C:2]=CN
product: C=C/[P:1]=C/[CH:2]=C/N
bonds: broken P1-H3; formed C2-H3
barrier: 42 ± 1 kcal/mol
reaction energy: -24 ± 1 kcal/mol

reactant: NC=C=C[PH:3][CH:2]=[CH2:1]
product: NC=C=C[P:3]1[CH2:1][CH2:2]1
bonds: broken P3-H4; formed C1-P3, C2-H4
barrier: 48 ± 2 kcal/mol
reaction energy: -6 ± 1 kcal/mol

reactant: C=[CH:1][PH:2][CH:3]=C=[CH:4]N
product: C=[C:1]=[PH:2].N[CH2:4]C#[CH:3]
bonds: broken C1-H5, P2-C3; formed C4-H5
barrier: 56 ± 1 kcal/mol
reaction energy: 36 ± 1 kcal/mol

reactant: CC[C@:1]1(C)[NH:2][C@@:3](C)(O)[O:4]1
product: CC[C:1](C)=[NH:2].C[C:3](O)=[O:4]
bonds: broken C1-O4, N2-C3
barrier: 36 ± 1 kcal/mol
reaction energy: -9 ± 1 kcal/mol

reactant: CC[C@@]1(C)N[C@:1](C)([OH:2])[O:3]1
product: CCC(C)(N[C:1](C)=[O:2])[OH:3]
bonds: broken C1-O3, O2-H4; formed O3-H4
barrier: 37 ± 1 kcal/mol
reaction energy: -25 ± 1 kcal/mol

reactant: CC[C@:1]1(C)[NH:2][C@@:3](C)(O)[O:4]1
product: CC[C:1](C)=[O:4].C[C:3](O)=[NH:2]
bonds: broken C1-N2, C3-O4
barrier: 39 ± 1 kcal/mol
reaction energy: -3 ± 1 kcal/mol